Computed reactions and barriers (electronic energies, gas phase; products apart; closed-shell steps only; from a machine-learned potential, ±0.8 kcal/mol)

CC(=S)[C@@:2](N=[CH2:1])([C@H](C)F)[CH2:3][OH:4] → CC(=S)/[C:2](=N/[CH3:1])C(C)F.[CH2:3]=[O:4] (loss of formaldehyde): broken C2–C3, O4–H5; formed C1–H5; barrier 49.3 kcal/mol, ΔE = 15.8 kcal/mol

C=N[C@:1](CO)(C(C)=[S:2])[C@@H:3](F)[CH3:4] → C=N/[C:1](CO)=C(/C)[SH:2].F[CH:3]=[CH2:4] (fragmentation): broken C1–C3, C4–H5; formed S2–H5; barrier 52.9 kcal/mol, ΔE = 27.7 kcal/mol

CC(=S)[C@](C[OH:3])([C@H](C)F)[N:2]=[CH2:1] → CC(=S)[C@@]1([C@H](C)F)C[O:3][CH2:1][NH:2]1 (rearrangement): broken O3–H4; formed C1–O3, N2–H4; barrier 61.0 kcal/mol, ΔE = -12.0 kcal/mol

C[C@H](F)[C@:2](CO)(N=[CH2:1])[C:3](=S)[CH3:4] → CC(F)/[C:2](CO)=N\[CH3:1].S=[C:3]=[CH2:4] (fragmentation): broken C2–C3, C4–H5; formed C1–H5; barrier 67.6 kcal/mol, ΔE = 22.9 kcal/mol

C=N[C@:1](CO)([C:2](C)=S)[C@H:3](C)F → C=N/[C:1](CO)=[C:3](\C)F.C[CH:2]=S (fragmentation): broken C1–C2, C3–H4; formed C2–H4; barrier 68.1 kcal/mol, ΔE = 21.5 kcal/mol

NCN1C2=[C:2](CO[SiH2]2)OC[CH2:1]1 → NC[N+]1=[CH:1]CO[CH:2]2CO[SiH2][C-]12 (hydrogen shift): broken C1–H3; formed C2–H3; barrier 58.1 kcal/mol, ΔE = 32.8 kcal/mol

C1C[N:3]([CH2:2][NH2:1])C2=[C:4](CO[SiH2]2)O1 → C1C[N:3]=C2[SiH2]OC[CH:4]2O1.[NH:1]=[CH2:2] (fragmentation): broken N1–H5, C2–N3; formed C4–H5; barrier 61.8 kcal/mol, ΔE = 33.4 kcal/mol

C1C[N:3]([CH2:2][NH2:1])C2=C(CO[SiH2]2)O1 → C1C[NH:3]C2=C(CO[SiH2]2)O1.[NH:1]=[CH2:2] (fragmentation): broken N1–H4, C2–N3; formed N3–H4; barrier 63.1 kcal/mol, ΔE = 25.9 kcal/mol

CC[C:1](C#CO/C=N\C)([SH:2])[SH:3] → CC[C:1](C#CO/C=N\C)=[S:3].[SH2:2] (loss of hydrogen sulfide): broken C1–S2, S3–H4; formed S2–H4; barrier 43.8 kcal/mol, ΔE = 10.4 kcal/mol

C/N=C\OC#C[C:2](S)([CH2:1]C)[SH:3] → C/N=C\OC#C[C:2](S)=[S:3].C[CH3:1] (loss of ethane): broken C1–C2, S3–H4; formed C1–H4; barrier 78.6 kcal/mol, ΔE = 11.1 kcal/mol